Calculated reactions, lowest barriers found (electronic energies, gas phase; reactants and products apart; closed-shell steps only; machine-learned potential, ±0.6 kcal/mol)

From C=CC(S)=C=N.CC1SC1(C)C

| product | barrier (kcal/mol) | reaction energy (kcal/mol) | kind |
|---|---|---|---|
| C=C(C)[C@H](C)S[C@@H](C)C(S)=C=N | 47.0 | -17.1 |  |
| CC1(C)SC1(C)CCC(S)=C=N | 82.6 | -21.6 | addition |

From C=C(C(C)C)N(C)CC

| product | barrier (kcal/mol) | reaction energy (kcal/mol) | kind |
|---|---|---|---|
| C/N=C(/C)C(C)C.C=C | 57.0 | 17.6 | loss of ethylene |
| C/N=C(\C)C(C)C.C=C | 57.9 | 16.3 | loss of ethylene |
| C=C([C-](C)C)[NH+](C)CC | 71.6 | 58.4 | [1,3] hydrogen shift |
| [CH-]=C(C(C)C)[NH+](C)CC | 72.6 | 69.5 | [1,3] hydrogen shift |

From BC(CC)CCl.O=C1OO1

| product | barrier (kcal/mol) | reaction energy (kcal/mol) | kind |
|---|---|---|---|
| CCC(BOC(=O)O)CCl | -2.6 | -138.9 |  |

From O=C(Cl)/N=C(/CO)CS

| product | barrier (kcal/mol) | reaction energy (kcal/mol) | kind |
|---|---|---|---|
| Cl.O=C=N/C(=C\S)CO | 31.3 | 6.2 | loss of hydrogen chloride |
| Cl.O=C=N/C(=C/S)CO | 34.6 | 8.9 | loss of hydrogen chloride |
| OCC(=C\S)/N=C(\O)Cl | 39.9 | 11.9 | [1,5] hydrogen shift |
| OCC1=NC(O)(Cl)SC1 | 40.0 | 0.6 |  |
| O=C(Cl)NC1(CO)CS1 | 46.7 | -6.8 |  |